Isomers, calculated energies in kcal/mol (gas phase, no zero-point energy; best shapes found)

| isomer | energy |
|---|---|
| CC1=C(F)BSC1 | 0.0 |
| C/C(F)=C1/BSC1 | 18.9 ± 0.5 |
| CC1=C(F)[BH2-][S+]=C1 | 22.8 ± 0.5 |
| CC1C=[S+][BH-]=C1F | 42.1 ± 0.5 |

| isomer | energy |
|---|---|
| N=CC(=O)S | 0.0 |
| N=CC(O)=S | 0.4 ± 0.3 |
| [NH2+]=CC(=O)[S-] | 12.7 ± 0.3 |
| N=C=C(O)S | 30.9 ± 0.3 |
| OC1NC1=S | 31.5 ± 0.4 |
| OC1=CNS1 | 35.8 ± 0.3 |
| OC1(S)C=N1 | 39.3 ± 0.3 |
| O[C@@]12N[C@@H]1S2 | 57.4 ± 0.4 |

| isomer | energy |
|---|---|
| O=P(O)(O)[C@@H]1CCC[C@@H](Br)C1 | 0.0 |
| O=P([O-])([OH2+])C1CCCC(Br)C1 | 31.8 ± 0.8 |
| OP(O)(O)=C1CCCC(Br)C1 | 42.6 ± 0.8 |
| OP1(O)(O)C2CCCC1(Br)C2 | 45.7 ± 0.8 |
| C=C(Br)CCCC=P(O)(O)O | 67.2 ± 0.8 |

| isomer | energy |
|---|---|
| NOC1C(=C=O)CCN1Br | 0.0 |
| C=CN(Br)C(C=C=O)ON | 19.2 ± 0.7 |
| NOC=C=C(O)C/C=N\Br | 26.8 ± 0.7 |
| C=CN(Br)C(C#CO)ON | 49.9 ± 0.7 |

| isomer | energy |
|---|---|
| Cc1ccc(/C=C/CC(C=S)CCl)cc1 | 0.0 |
| C=CC(S/C=C\CCl)c1ccc(C)cc1 | 5.3 ± 1.1 |
| C=C[C@@H]1S[C@@H](/C=C/Cl)[C@H]2C=C(C)C=C[C@@H]21 | 21.9 ± 1.1 |

| isomer | energy |
|---|---|
| NC(=O)[C@H]1C[C@@H](O)C[C@@H](N=O)C1 | 0.0 |
| NC(=O)[C@@H]1CCC[C@H](ON=O)C1 | 4.5 ± 0.8 |
| NC(=O)[C@@H]1CCCO[C@H](N=O)C1 | 12.9 ± 0.8 |
| NC(=O)C(CC=O)CCCN=O | 13.0 ± 0.8 |